Calculated reaction energies (gas phase, no zero-point energy; relative to separate molecules; products apart, ions in contact; ±3 kJ/mol)

C[CH:1](N1CCNC1)[O:2]CO → C/[CH:1]=[N+]1\CCNC1.OC[O-:2] (dissociation): broken C1–O2; ΔE +159 kJ/mol

CC(OCO)[N:1]1CC[NH:2][CH2:3]1 → CC(OCO)[NH:1]CC[N:2]=[CH2:3] (rearrangement): broken N1–C3, N2–H4; formed N1–H4; ΔE +35 kJ/mol

OCO[CH:2]([CH3:1])[N:3]1CCNC1 → C1C[NH:3]CN1.OCO[CH:2]=[CH2:1] (fragmentation): broken C1–H4, C2–N3; formed N3–H4; ΔE +111 kJ/mol

CC(OCO)N1C[NH:3][CH2:2][CH2:1]1 → CC(OCO)N(C[NH2:3])[CH:1]=[CH2:2] (rearrangement): broken C1–H4, C2–N3; formed N3–H4; ΔE +18 kJ/mol

* * *

CC[CH:1]([NH:2]CC=O)[O:3]C#[N:4] → C(=[O:3])=[NH:4].CC/[CH:1]=[N:2]/CC=O (loss of isocyanic acid): broken C1–O3, N2–H5; formed N4–H5; ΔE -23 kJ/mol

CCC(N[CH2:1]C=[O:2])OC#N → CCC(N/[CH:1]=C/[OH:2])OC#N ([1,3] hydrogen shift): broken C1–H3; formed O2–H3; ΔE +39 kJ/mol

C[CH2:1][CH:2](OC#N)[NH:3]CC=O → C/[CH:1]=[CH:2]/OC#N.O=CC[NH2:3] (fragmentation): broken C1–H4, C2–N3; formed N3–H4; ΔE +115 kJ/mol

O=CCNC(C[CH3:1])O[C:2]#[N:3] → O=CCNC1C[CH2:1][C:2](=[NH:3])O1 (rearrangement): broken C1–H4; formed C1–C2, N3–H4; ΔE -67 kJ/mol

* * *

N#CC(=[C:1]=C=O)[N:2]1[CH2:3][O:4]1 → N#C/C([CH:1]=C=O)=[N:2]/[CH:3]=[O:4] (rearrangement): broken N2–O4, C3–H5; formed C1–H5; ΔE -328 kJ/mol

N#CC(=[C:1]=C=O)[N:2]1O[CH2:3]1 → N#CC1=[N:2]O[CH2:3][C:1]1=C=O ([1,3] shift of a group): broken N2–C3; formed C1–C3; ΔE -192 kJ/mol

* * *

C=NOC(/N=C\[CH3:2])=[S:1] → C=NO/C(=N/C=[CH2:2])[SH:1] ([1,5] hydrogen shift): broken C2–H3; formed S1–H3; ΔE +31 kJ/mol

* * *

C[C:1]1(C)SC(O)=C(O)[O:2]1 → C[C:1](C)=[S+]/C(O)=C(/O)[O-:2] (ring opening): broken C1–O2; ΔE +45 kJ/mol

CC1(C)SC(O)=[C:2]([OH:3])[O:1]1 → CC(C)(SC(O)=[C:2]=[O:3])[OH:1] (rearrangement): broken O1–C2, O3–H4; formed O1–H4; ΔE +31 kJ/mol

CC1(C)OC(O)=[C:1]([OH:2])[S:3]1 → CC(C)(OC(O)=[C:1]=[O:2])[SH:3] (rearrangement): broken C1–S3, O2–H4; formed S3–H4; ΔE +95 kJ/mol

* * *

CC(S)[C:3]#C[SH:4].O=CNO[CH:2]=[CH2:1] → C[C@H](S)[C:3](=C=[S:4])[C@@H:2](ONC=O)[CH3:1] (addition): broken S4–H5; formed C1–H5, C2–C3; ΔE -182 kJ/mol

CC(S)[C:3]#C[SH:4].O=CNO[CH:2]=[CH2:1] → C[C@@H](S)[C:3](=C=[S:4])[C@@H:2](ONC=O)[CH3:1] (addition): broken S4–H5; formed C1–H5, C2–C3; ΔE -178 kJ/mol

C=CON[CH:1]=[O:2].CC(S)[C:3]#C[SH:4] → C=CON[C@H:1]([OH:2])[C:3](=C=[S:4])[C@@H](C)S (addition): broken S4–H5; formed C1–C3, O2–H5; ΔE -94 kJ/mol

C[CH:3](S)C#[C:4]S.O=CNO[CH:2]=[CH2:1] → C[C:3](S)=C=[C:4](S)[CH:2](ONC=O)[CH3:1] (addition): broken C3–H5; formed C1–H5, C2–C4; ΔE -138 kJ/mol